Calculated reaction energies (electronic energies, gas phase; reactants and products apart; closed-shell steps only; machine-learned potential, ±0.6 kcal/mol)

Reactions of CC(=O)OCP(C)C.CN
1. CNC(C)=O.CP(C)CO; ΔE = -3 kcal/mol
2. CNC(C)(O)OCP(C)C; ΔE = +2 kcal/mol
3. C.CNC(=O)OCP(C)C; ΔE = -12 kcal/mol
4. CP(C)COC(C)(O)CN; ΔE = -4 kcal/mol

---

Reactions of CC(C)COC(=O)CC(=O)OO
1. C=C(C)C.O=C(O)CC(=O)OO; ΔE = +14 kcal/mol
2. CC(C)COC(=O)CC1(O)OO1; ΔE = +14 kcal/mol
3. CC(C)CO.O=C=CC(=O)OO; ΔE = +36 kcal/mol
4. CC(C)COC(=O)/C=C(\O)OO; ΔE = +13 kcal/mol

---

Reactions of COC(=O)CCC#N.[SiH4]
1. COC(CCC#N)O[SiH3]; ΔE = -24 kcal/mol
2. CO[SiH3].N#CCCC=O; ΔE = -10 kcal/mol
3. COC(=O)CC/C=N/[SiH3]; ΔE = -21 kcal/mol
4. COC1(O[SiH3])CCC=N1; ΔE = -25 kcal/mol
5. COC(O)([SiH3])CCC#N; ΔE = +5 kcal/mol
6. COC(=O)C([SiH3])CC#N.[H][H]; ΔE = +7 kcal/mol

---

Reactions of Br.COC(=O)CB(O)O
1. COC(O)(Br)CB(O)O; ΔE = +4 kcal/mol
2. CO.O=C(Br)CB(O)O; ΔE = +16 kcal/mol

---

Reactions of Cc1ccc(-c2ccc(C(N)=O)o2)cc1
1. Cc1ccc(-c2ccco2)cc1.N=C=O; ΔE = +20 kcal/mol

---

Reactions of CC(=O)O.COC(=O)CC(F)(F)F
1. COC(O)(CC(F)(F)F)OC(C)=O; ΔE = +2 kcal/mol
2. COC(O)(CC(=O)O)CC(F)(F)F; ΔE = 0 kcal/mol
3. CC(=O)OCC(F)(F)F.CO[C]O; ΔE = +58 kcal/mol

---

Reactions of N#CCc1ccc(O)o1
1. N#CC/C(O)=C/C=C=O; ΔE = +15 kcal/mol
2. N#CC=C=CC=C(O)O; ΔE = +29 kcal/mol
3. [NH+]#CCc1ccc([O-])o1; ΔE = +45 kcal/mol
4. N#CCC=C=CC(=O)O; ΔE = +10 kcal/mol
5. Oc1ccc(C2C=N2)o1; ΔE = +41 kcal/mol
6. N#C/C=C1/C=CC(O)O1; ΔE = +5 kcal/mol

---

Reactions of OCC/C(F)=C\NO
1. C=C(F)CNO.C=O; ΔE = +21 kcal/mol
2. N=C/C(F)=C\CO.O; ΔE = -26 kcal/mol
3. N=C=C(F)CCO.O; ΔE = -9 kcal/mol
4. OCCC(F)/C=N/O; ΔE = -12 kcal/mol
5. F.OCCC#CNO; ΔE = +31 kcal/mol

---

Reactions of COC(=O)COC(=O)CC(C)=O
1. COC(=O)COC(=O)/C=C(\C)O; ΔE = +6 kcal/mol
2. COC(=O)COC(=O)/C=C(/C)O; ΔE = -2 kcal/mol
3. C=C(O)OCC(=O)OC.C=C=O; ΔE = +54 kcal/mol
4. C=C(O)CC(=O)OCC(=O)OC; ΔE = +11 kcal/mol
5. CO/C(O)=C\OC(=O)CC(C)=O; ΔE = +32 kcal/mol
6. C.COC(=O)COC(=O)C=C=O; ΔE = +21 kcal/mol
7. C=C=O.COC(=O)COC(C)=O; ΔE = +26 kcal/mol
8. COC(=O)C(OC(C)=O)C(C)=O; ΔE = 0 kcal/mol
9. C=O.CC(=O)CC(=O)OC[C]O; ΔE = +87 kcal/mol

---

Reactions of CS(=O)COC(=O)CC(=O)O
1. C=C(O)OCS(C)=O.O=C=O; ΔE = +14 kcal/mol
2. [CH2-][S+]1COC(O)(CC(=O)O)O1; ΔE = +26 kcal/mol
3. [CH2-][S+](O)COC(=O)CC(=O)O; ΔE = +31 kcal/mol
4. C[S+]1[CH-]OC(=O)CC(O)(O)O1; ΔE = +40 kcal/mol
5. C[S+]1[CH-]OC(O)(CC(=O)O)O1; ΔE = +50 kcal/mol

---

Reactions of NC1=C(Br)CNCO1
1. C=C(Br)C(N)=O.C=N; ΔE = +12 kcal/mol
2. C=NCC(Br)C(N)=O; ΔE = -10 kcal/mol
3. [NH-]C1=C(Br)CNC[OH+]1; ΔE = +60 kcal/mol

---

Reactions of C=CCCC(=O)OC.CN=[N+]=[N-]
1. COC(=O)CCC1CN(C)N=N1; ΔE = -30 kcal/mol
2. C/N=N/N=C\CCCC(=O)OC; ΔE = -13 kcal/mol
3. C=CCCC(=O)N(/N=N/C)OC; ΔE = +33 kcal/mol
4. C/N=N\N=C/CC(=O)OC.C=C; ΔE = +18 kcal/mol